Addition: 15 computed examples (gas phase, no zero-point energy; relative to separate molecules; machine-learned potential)

(barrier, reaction energy; kJ/mol)
- COCc1ccc(F)cc1.[CH2-][S+](C)C → COCC1=C[CH-]C(F)=CC1C[S+](C)C: 126 ± 4, 79 ± 4
- CC1C=C1S.N#CC1(O)CC1 → C[C@H]1C(=S)[C@@H]1/N=C/C1(O)CC1: 138 ± 3, -92 ± 3
- C=C1COCN1.NCC=S → CC1(S/C=C/N)COCN1: 103 ± 3, -123 ± 3
- N#CC=O.O=C=C(Cl)C=S → N#CC(=O)C(=O)/C(Cl)=C\S: 112 ± 3, -109 ± 3
- N=C=C1CO1.O=c1ooo[nH]cc1Cl → N#C[C@]1([C@@H]2NOOOC(=O)[C@H]2Cl)CO1: 59 ± 4, -262 ± 4
- C=NC(O)=C=S.COC1C=C1C → C/N=C(/O)C(=S)COC1C=C1C: 164 ± 9, -177 ± 4
- C/C=C(\O)[SiH3].C=NC(F)CC → CC/C(F)=N/C[C@H](C)[C@@H](O)[SiH3]: 146 ± 3, -106 ± 3
- NC1=NN1CO.O=C(Cl)/N=N/Br → OCN1N=C1NN(Br)/N=C(\O)Cl: 166 ± 4, 64 ± 4
- C=C(CC)N=S.PCS/C=C\S → CC/C(C/C(=C/S)SCP)=N/S: 94 ± 9, -167 ± 9
- NC1(Cl)N=C1O.OC1=C(O)ON1 → N[C@]1(Cl)[C@H](O)N1[C@@]1(O)ONC1=O: 87 ± 4, -228 ± 4
- C/N=c1\occ(O)s1.C[SiH]1C=NC1 → C=NC1(N2C[SiH](C)C2)OC=C(O)S1: 103 ± 4, -54 ± 4
- BC1(O)CC1.C#CSCOC → COC/[S+]=C\C=[BH-]/C1(O)CC1: 30 ± 3, -219 ± 3
- C#CN1C=NN1.CC#COCN → C=C=C(OCN)C(=C)N1C=NN1: 126 ± 4, -229 ± 4
- CP1=NC=1F.N#CC([SiH3])Br → CP1NC1(F)N=C=C([SiH3])Br: 129 ± 3, -28 ± 3
- FC1C=CN1.NOC1NC1=O → NO[C@H]1N=C1O[C@H]1C[C@@H](F)N1: 86 ± 3, -107 ± 3